Easiest reactions found, calculated (electronic energies, gas phase; products apart; closed-shell steps only; machine-learned potential)

**O=C=C(F)SC1=NC1**

| product | reaction energy (kJ/mol) | barrier (kJ/mol) |
|---|---|---|
| N#CCC1(F)SC1=O | -219 ± 2 | 123 ± 2 |
| [O-]/C=C(F)\[S+]=C1C=N/1 | +146 ± 2 | 277 ± 3 |

**BCN(O)C1(N)CNC1**

| product | reaction energy (kJ/mol) | barrier (kJ/mol) |
|---|---|---|
| [NH2+]=C1CNC[BH2-]CN1O | -79 ± 3 | 96 ± 3 |
| B/C=N/C1(N)CNC1.O | -77 ± 3 | 195 ± 3 |
| BCN(O)C(=N)CNC | -48 ± 3 | 275 ± 3 |
| C=NCC(=[NH2+])NC[BH2-]O | -308 ± 3 | 301 ± 3 |

**B[C@@H]1[C@H](F)[C@@]1(COC)OO**

| product | reaction energy (kJ/mol) | barrier (kJ/mol) |
|---|---|---|
| B/C=C(\F)C(=O)COC.O | -275 ± 3 | 100 ± 9 |
| B[C@@H](C(=O)COC)[C@@H](O)F | -352 ± 3 | 133 ± 9 |
| B[C@H]1O[C@]1(COC)[C@@H](O)F | -258 ± 3 | 212 ± 3 |

**C=C(C#CC1=CCN1)NN**

| product | reaction energy (kJ/mol) | barrier (kJ/mol) |
|---|---|---|
| C=C1/C(=C\C2=CCN2)N1N | +81 ± 3 | 286 ± 9 |

**CN/C(C)=C(\CN)N(C)C**

| product | reaction energy (kJ/mol) | barrier (kJ/mol) |
|---|---|---|
| C=C(/C(C)=N/C)N(C)C.N | +24 ± 3 | 154 ± 3 |
| C.CN=C=C(CN)N(C)C | +103 ± 3 | 441 ± 9 |

**CC(=O)N(O)C(S)NCN**

| product | reaction energy (kJ/mol) | barrier (kJ/mol) |
|---|---|---|
| CC(=O)N(O)C([S-])[NH2+]CN | +32 ± 3 | 104 ± 3 |
| CC(=O)/N=C\NCN.OS | -30 ± 3 | 271 ± 9 |
| CC(=O)/N=C(\S)NCN.O | -165 ± 3 | 294 ± 3 |
| C=C(O)N(O)C(S)NCN | +86 ± 3 | 315 ± 3 |